Lowest calculated barriers found (gas phase, no zero-point energy; reactants and products apart; closed-shell steps only)

From C=C1CN(C)CCC1=O

| product | barrier (kcal/mol) | reaction energy (kcal/mol) |
|---|---|---|
| CC1=C([O-])CC=[N+](C)C1 | 58 ± 1 | 32 ± 1 |
| C=C1CN(C)CC=C1O | 69 ± 1 | 7 ± 1 |
| C=C1C=[N+](C)CCC1[O-] | 74 ± 1 | 46 ± 1 |

From CC/C(=C/O)C(C)C

| product | barrier (kcal/mol) | reaction energy (kcal/mol) |
|---|---|---|
| C.C/C=C(/C=O)CC | 63 ± 1 | 5 ± 1 |
| CCC(C=O)C(C)C | 66 ± 1 | -8 ± 1 |
| C.C/C=C(\C=O)CC | 66 ± 1 | 8 ± 1 |
| CC(C)C1(CO)CC1 | 81 ± 2 | 9 ± 1 |
| CC[C@@H]1[C@@H](O)C1(C)C | 81 ± 2 | 8 ± 1 |
| CC/C=C(/O)C(C)C | 128 ± 1 | -3 ± 1 |

From C[C@@H]1C[C@](N)(C[SiH3])O1

| product | barrier (kcal/mol) | reaction energy (kcal/mol) |
|---|---|---|
| C=C(N)CC(C)O[SiH3] | 22 ± 1 | -24 ± 1 |
| C=C(N)C[SiH3].CC=O | 40 ± 1 | 11 ± 1 |
| CC(O)CC(=N)C[SiH3] | 54 ± 1 | -9 ± 1 |
| C=CC.NC(=O)C[SiH3] | 56 ± 1 | -5 ± 1 |
| C=CCC(N)(O)C[SiH3] | 65 ± 1 | -3 ± 1 |

From C=C(P)C#CBr.C[SiH2]C(C)=N

| product | barrier (kcal/mol) | reaction energy (kcal/mol) |
|---|---|---|
| C[SiH2]C1(C)CC(P)=C=C(Br)N1 | 18 ± 1 | -22 ± 1 |
| C[SiH2]C1(C)NCC(P)=C=C1Br | 22 ± 1 | -18 ± 1 |
| C[SiH2]C(C)NCC(=P)C#CBr | 24 ± 1 | -14 ± 1 |
| CC(=N)[SiH](C)CC(P)=C=CBr | 34 ± 1 | -40 ± 1 |
| CC(=N)[SiH](C)C(Br)=C=C(C)P | 35 ± 1 | -46 ± 1 |